Loss of water, calculated reaction energy (electronic energies, gas phase; products apart, ions in contact; closed-shell steps only)

(reaction energy; eV)
O=[N+](O)CO → O.O=[N+]1CO1: 1.88 ± 0.02
N[C@]1([C@@H](O)CO)CCCO1 → C=C(O)C1(N)CCCO1.O: 0.48 ± 0.03
CCC1=CCNCC1(O)F → CCC1=C(F)CNC=C1.O: 0.68 ± 0.03
C[C@H](O)[C@H]1CCC[C@@H]1Cl → C=C[C@H]1CCC[C@@H]1Cl.O: 0.69 ± 0.03
C[C@]1(O)CCC[C@H]1N → CC1=CCCC1N.O: 0.67 ± 0.02
CC(C)(O)OC(F)Cl → C=C(C)OC(F)Cl.O: 0.91 ± 0.02
NC(O)(O)OCCl → N=C(O)OCCl.O: 0.48 ± 0.02
CCC(O)(CC(C)C)C(C)=O → CC/C(=C/C(C)C)C(C)=O.O: 0.71 ± 0.02
C[SiH](C)C(=S)/C=C/CO → C=C=CC(=S)[SiH](C)C.O: 0.95 ± 0.03
CO[C@H]1CN(P)CS[C@]1(O)[SiH3] → COC1CN(P)CSC1=[SiH2].O: 1.14 ± 0.03
C[C@]1(O)CCC[C@@H]1ON → C=C1CCCC1ON.O: 0.78 ± 0.03
N[C@H]1CC(O)(O)[C@H](F)CO1 → N[C@H]1C=C(O)[C@H](F)CO1.O: 0.99 ± 0.03
COCCC1(O)CCCN1 → COCCC1=NCCC1.O: 0.39 ± 0.03
CC1=C(Br)CC(O)C1 → CC1=C(Br)C=CC1.O: 0.45 ± 0.02
CC[C@](C)(O)[C@@](C)(O)F → C=C(CC)C(C)(O)F.O: 0.79 ± 0.03
C=C(Cl)C(N)(O)SC → C=C(Cl)C(=N)SC.O: 0.31 ± 0.02
C[C@H]1C(=O)C(=O)[C@@H]1O → CC1=CC(=O)C1=O.O: 0.08 ± 0.01
C[C@H](O)[C@H]1CCC[C@@H]1Cl → C/C=C1/CCCC1Cl.O: 0.54 ± 0.03
OC1C=CSCN1 → C1=CSCN=C1.O: 0.38 ± 0.02
CNC1(O)CCNPN1 → C/N=C1/CCNPN1.O: 0.32 ± 0.03
C=NC(C)(O)NN(C)CN → C=N/C(C)=N/N(C)CN.O: 0.40 ± 0.03
CN(CO)C(O)P → CN(C=P)CO.O: 0.15 ± 0.02